Calculated reactions, lowest barriers found (electronic energies, gas phase; relative to separate molecules)

reaction, reaction energy, barrier (kJ/mol)
N#C/C=C\CCl.O=[O+][O-] -> N#C[C@H]1OOO[C@H]1CCl | -202 ± 3 | 32 ± 3
N#C/C=C\CCl.O=[O+][O-] -> N#C/C(=C\CCl)OOO | -169 ± 3 | 145 ± 9